Lowest calculated barriers found (electronic energies, gas phase; relative to separate molecules; closed-shell steps only; ±2 kJ/mol)

Start: C1CS1.CC(=O)O

| product | reaction energy (kJ/mol) | barrier (kJ/mol) |
|---|---|---|
| C=C(O)OCCS | +59 | 309 |